Computed reactions and their energies (electronic energies, gas phase; reactants and products apart; closed-shell steps only; from a machine-learned potential)

[O-]c1n[nH+]c(C2=CO2)s1

| product | reaction energy (kJ/mol) |
|---|---|
| O=C1N=[NH+]C(=C=C[O-])S1 | -58 ± 9 |
| O=c1[nH]nc(C2=CO2)s1 | -52 ± 3 |

* * *

CSC1(C)CSC(=O)CO1

| product | reaction energy (kJ/mol) |
|---|---|
| C=C1CSC(=O)CO1.CS | 106 ± 3 |
| CS/C(C)=C\SC(=O)CO | 36 ± 3 |
| CSC1(C)CSC(O)=CO1 | 69 ± 3 |
| CSC(C)(C=S)OCC=O | 131 ± 3 |
| CSC(C)(CS)OC=C=O | 176 ± 3 |
| C=C(OSC)SCC(C)=O | 138 ± 3 |

* * *

C=COC1OC=C1C

| product | reaction energy (kJ/mol) |
|---|---|
| C=CO/C=C(\C)C=O | -115 ± 1 |
| CC1=COC1CC=O | -64 ± 1 |
| C=C1[C@H]2O[C@@H](C)[C@@H]1O2 | -22 ± 1 |
| C#CC.C=COC=O | 6 ± 1 |

* * *

CSC(N)C=O.FC(F)=C1CS1

| product | reaction energy (kJ/mol) |
|---|---|
| C[S+]1C(N)C1OCC([S-])=C(F)F | 112 ± 4 |
| CS[C@H](N)C(=O)[C@]1(C(F)F)CS1 | -189 ± 4 |
| CS[C@H](N)[C@H](O)C(F)(F)C1=CS1 | 17 ± 4 |
| CSC(C=O)NC(CS)=C(F)F | -105 ± 4 |

* * *

CC[C@]1(F)CCO[C@@H](SC)S1

| product | reaction energy (kJ/mol) |
|---|---|
| C/C=C1\CCOC(SC)S1.F | 59 ± 3 |
| CCC(F)CCOC(=S)SC | 5 ± 3 |
| CCC(F)(CCOC)SC=S | 79 ± 3 |

* * *

COC#CCNN(C)C

| product | reaction energy (kJ/mol) |
|---|---|
| COC1=[C-]C[NH+]1N(C)C | 168 ± 3 |
| CNC.COC#CC=N | -27 ± 3 |
| C=NC.COC#CCN | -18 ± 3 |
| C#COC.C=NN(C)C | 62 ± 3 |

* * *

CCOC(C)=C=C(CN)OC

| product | reaction energy (kJ/mol) |
|---|---|
| C=N.CCOC(C)C#COC | 167 ± 3 |
| CCO/C(C)=C(\C)C(=O)CN | -140 ± 3 |
| CCOC1(C)C=C(OC)CN1 | -109 ± 3 |
| CCOC(C)=C=C(O)CNC | -5 ± 3 |
| CCOC(C)=C=C=CN.CO | 100 ± 3 |

* * *

C#CCCC(O)COC

| product | reaction energy (kJ/mol) |
|---|---|
| C#CC/C=C/COC.O | 69 ± 2 |
| C#CCC/C=C/OC.O | 50 ± 2 |
| C=C1CC[C@H](O)[C@@H]1OC | -122 ± 2 |
| C#CCC.COCC=O | 77 ± 2 |
| C#CCCC=O.COC | 76 ± 2 |

* * *

OC(F)Cc1ccc(C(F)(F)F)cc1

| product | reaction energy (kJ/mol) |
|---|---|
| F.O=CCc1ccc(C(F)(F)F)cc1 | 54 ± 4 |
| C=C1C=CC(C(F)(F)F)=CC1.O=CF | 168 ± 4 |
| F/C=C/c1ccc(C(F)(F)F)cc1.O | 93 ± 4 |
| Cc1ccc(C(F)(F)F)cc1.O=CF | 37 ± 4 |

* * *

OC(CS)c1ccccc1

| product | reaction energy (kJ/mol) |
|---|---|
| SC[C@H]1O[C@]12C=CC=CC2 | 185 ± 3 |
| O=CCS.c1ccccc1 | 73 ± 3 |
| CS.O=Cc1ccccc1 | 55 ± 3 |
| SC[C@H]1O[C@H]2CC=CC=C12 | 209 ± 3 |

* * *

CP(C)C(O)CO

| product | reaction energy (kJ/mol) |
|---|---|
| CPC.O=CCO | 71 ± 2 |
| CP(C)CC=O.O | -2 ± 2 |
| C=C(O)P(C)C.O | 32 ± 2 |
| CP(C)/C=C/O.O | 25 ± 2 |
| CP(C)/C=C\O.O | 18 ± 2 |
| C=CO.CP(C)O | 5 ± 2 |
| CO.CP(C)C=O | 77 ± 2 |
| C=O.CP(C)CO | 95 ± 2 |

* * *

CC(=O)NC(C)O

| product | reaction energy (kJ/mol) |
|---|---|
| CC(=N)O.CC=O | 111 ± 2 |
| C/C=N/C(C)=O.O | 99 ± 2 |
| CC(=O)O.CC=N | 77 ± 2 |
| CC(=N)OC(C)O | 49 ± 2 |
| C=C(O)NC(C)O | 112 ± 2 |